Computed barriers for different R in [R]CN=C=O (electronic energies, gas phase; closed-shell steps only; lowest routes found)

R = tert-butyl: CC(C)(C)CN=C=O → CC(C)(C)C1N=C1O

| R | barrier (kcal/mol) | reaction energy (kcal/mol) |
|---|---|---|
| trimethylsilyl | 95.0 ± 0.6 | 41.3 ± 0.6 |
| dihydroxyboryl | 98.6 ± 0.5 | 43.4 ± 0.5 |
| cyano | 99.8 ± 0.5 | 40.2 ± 0.4 |
| tert-butyl | 100.1 ± 0.6 | 42.8 ± 0.6 |
| methyl | 100.4 ± 0.4 | 42.8 ± 0.3 |
| H | 101.2 ± 0.4 | 44.1 ± 0.3 |
| fluoromethyl | 102.1 ± 0.5 | 44.0 ± 0.4 |
| difluoromethyl | 102.1 ± 0.6 | 43.5 ± 0.5 |
| dimethylamino | 102.9 ± 0.5 | 41.1 ± 0.5 |
| chloro | 103.1 ± 0.4 | 41.3 ± 0.3 |
| bromo | 103.3 ± 0.4 | 41.9 ± 0.3 |
| fluoro | 104.4 ± 0.4 | 40.5 ± 0.3 |
| trifluoromethoxy | 104.6 ± 0.7 | 41.5 ± 0.6 |